Lowest calculated barriers found (gas phase, no zero-point energy; reactants and products apart; closed-shell steps only; machine-learned potential)

CC/N=N/C(Cl)(C#N)OC
→ C/C=N/N=C(/C#N)OC.Cl: barrier 222 ± 9 kJ/mol, reaction energy 4 ± 3 kJ/mol  (loss of hydrogen chloride)
→ C/C=N/N=C(/Cl)OC.[C-]#[NH+]: barrier 245 ± 3 kJ/mol, reaction energy 103 ± 3 kJ/mol
→ C/C=N/NC(Cl)(C#N)OC: barrier 276 ± 3 kJ/mol, reaction energy -26 ± 3 kJ/mol  ([1,3] hydrogen shift)
→ C=O.CC/N=N/C(Cl)=C=N: barrier 280 ± 3 kJ/mol, reaction energy 139 ± 3 kJ/mol  (loss of formaldehyde)

C=C1CN=C1F.N=CC(Br)CO
→ OC[C@H](Br)[C@@H]1NCC2=C(F)N1C2: barrier 196 ± 4 kJ/mol, reaction energy 171 ± 4 kJ/mol  ([4+2] cycloaddition)
→ C[C@]1(/N=C\[C@@H](Br)CO)CN=C1F: barrier 226 ± 4 kJ/mol, reaction energy -89 ± 4 kJ/mol  (addition)

O=C(/C=C/O)C[SiH3]
→ OC1C=C(C[SiH3])O1: barrier 166 ± 2 kJ/mol, reaction energy 99 ± 2 kJ/mol  (ring closure (ring of 4))
→ O=CCC(=O)C[SiH3]: barrier 245 ± 2 kJ/mol, reaction energy -14 ± 2 kJ/mol  ([1,3] hydrogen shift)
→ O/C=C/C(O)=C/[SiH3]: barrier 245 ± 2 kJ/mol, reaction energy 33 ± 2 kJ/mol  ([1,3] hydrogen shift)

CC[C@H](N)O[C@@H](O)ON
→ CCC(N)O.NOC=O: barrier 179 ± 3 kJ/mol, reaction energy 18 ± 3 kJ/mol
→ CCC=N.NOC(=O)O.[H][H]: barrier 272 ± 3 kJ/mol, reaction energy 99 ± 3 kJ/mol
→ C/C=C\OC(O)ON.N: barrier 343 ± 3 kJ/mol, reaction energy 81 ± 3 kJ/mol  (loss of ammonia)
→ CCC(N)OC(=O)O.N: barrier 359 ± 3 kJ/mol, reaction energy -234 ± 3 kJ/mol  (loss of ammonia)

O=C(/C=C\O)CB(O)O
→ O=C/C=C(\O)CB(O)O: barrier 18 ± 3 kJ/mol, reaction energy 8 ± 3 kJ/mol  ([1,5] hydrogen shift)
→ C=C(O)/C=C\O.O=BO: barrier 157 ± 3 kJ/mol, reaction energy 186 ± 3 kJ/mol
→ C=C(/C=C\O)OB(O)O: barrier 180 ± 3 kJ/mol, reaction energy -17 ± 3 kJ/mol  ([1,3] shift of a group)
→ CB(O)O.O=C=CC=O: barrier 277 ± 3 kJ/mol, reaction energy 122 ± 3 kJ/mol
→ O=C1CB(O)OC1CO: barrier 360 ± 3 kJ/mol, reaction energy 40 ± 3 kJ/mol

CCC1=CCC1(Cl)ON
→ C=C/C(CC)=C(/Cl)ON: barrier 172 ± 3 kJ/mol, reaction energy -10 ± 3 kJ/mol  (ring opening)
→ C=C/C(CC)=C(\Cl)ON: barrier 178 ± 3 kJ/mol, reaction energy -8 ± 3 kJ/mol  (ring opening)
→ CCC1=C(Cl)CC1.N=O: barrier 224 ± 3 kJ/mol, reaction energy 119 ± 3 kJ/mol

N=CC#CCC=O
→ N=Cc1ccco1: barrier 228 ± 2 kJ/mol, reaction energy -152 ± 2 kJ/mol
→ N=CC1=C=CCO1: barrier 254 ± 2 kJ/mol, reaction energy 138 ± 2 kJ/mol
→ N=CC#C/C=C/O: barrier 265 ± 2 kJ/mol, reaction energy 10 ± 2 kJ/mol  ([1,3] hydrogen shift)
→ NC=C=C=CC=O: barrier 308 ± 2 kJ/mol, reaction energy 2 ± 2 kJ/mol  ([1,5] hydrogen shift)
→ C=C=C=CNC=O: barrier 321 ± 2 kJ/mol, reaction energy -22 ± 2 kJ/mol  ([1,5] shift of a group)
→ C#CCC=O.C#N: barrier 407 ± 2 kJ/mol, reaction energy 43 ± 2 kJ/mol  (loss of hydrogen cyanide)

O=C(/C=C(\O)C(F)F)CC(F)(F)F
→ O=C(/C=C(\O)CC(F)(F)F)C(F)F: barrier 17 ± 4 kJ/mol, reaction energy -1 ± 4 kJ/mol  ([1,5] hydrogen shift)
→ OC(=C\C(F)(F)F)/C=C(\O)C(F)F: barrier 282 ± 4 kJ/mol, reaction energy 53 ± 4 kJ/mol  ([1,3] hydrogen shift)
→ CC(F)(F)F.O=C=CC(=O)C(F)F: barrier 295 ± 4 kJ/mol, reaction energy 82 ± 4 kJ/mol
→ OC(=C=C(O)C(F)F)CC(F)(F)F: barrier 313 ± 4 kJ/mol, reaction energy 144 ± 4 kJ/mol  ([1,3] hydrogen shift)
→ F.O=C(C=C(F)F)/C=C(\O)C(F)F: barrier 338 ± 4 kJ/mol, reaction energy 116 ± 4 kJ/mol  (loss of hydrogen fluoride)
→ OC(/C=C(/O)CC(F)(F)F)=C(F)F: barrier 427 ± 4 kJ/mol, reaction energy 108 ± 4 kJ/mol  ([1,5] hydrogen shift)